Loss of ethanol, calculated reaction energy and barrier (electronic energies, gas phase; products apart; closed-shell steps only; ±0.6 kcal/mol)

reaction energy, barrier in kcal/mol
C=NC(N)(O)OCC>>C=NC(N)=O.CCO  -3.1  35.1
CCOC(C)(N)NOC>>CCO.CO/N=C(\C)N  4.3  45.4
C=NC(N)(O)OCC>>C=NC(=N)O.CCO  12.1  49.5
CCOC(C)(C=O)NN>>C/C(C=O)=N/N.CCO  4.1  52.4
CCOC(C)(N)NOC>>CCO.CONC(C)=N  11.5  55.0
CCOCC(F)[SiH2]C>>C=C(F)[SiH2]C.CCO  12.2  70.3
CCOCCOCO>>C1COCO1.CCO  12.6  74.9
CCOC(=O)CC(C)C>>CC(C)C=C=O.CCO  42.2  77.1
C=C=C(S)CCO>>C=C=C=S.CCO  23.5  78.9